Computed activation energies (electronic energies, gas phase; relative to separate molecules; closed-shell steps only; machine-learned potential)

CCC1=C(C)[CH2:1][BH:2]O1 → CCC1=[O+][BH2-:2][CH:1]=C1C ([1,2] hydrogen shift): broken C1–H3; formed B2–H3; activation energy 1.32 ± 0.03 eV

CCC1=[C:1](C)[CH2:2]BO1 → CCC1=[O+][BH-]=[CH:2][CH:1]1C ([1,2] hydrogen shift): broken C2–H3; formed C1–H3; activation energy 2.16 ± 0.02 eV

CC1=[C:2]([CH2:1]C)[O:3]BC1 → CC(CB[OH:3])=[C:2]=[CH:1]C (rearrangement): broken C1–H4, C2–O3; formed O3–H4; activation energy 3.47 ± 0.02 eV

B1CC([CH3:3])=C([CH2:2][CH3:1])O1 → B1CC(=[CH2:3])C(=[CH2:2])O1.[CH4:1] (loss of methane): broken C1–C2, C3–H4; formed C1–H4; activation energy 3.50 ± 0.09 eV

CCC1=C([CH3:1])C[BH:2]O1 → CCC1=[O+][BH2-:2]CC1=[CH2:1] ([1,4] hydrogen shift): broken C1–H3; formed B2–H3; activation energy 3.77 ± 0.02 eV

CC1(F)C(=C=NN)C[NH:2]C1=[O:1] → CC1(F)C(=C=NN)C[N:2]=C1[OH:1] ([1,3] hydrogen shift): broken N2–H3; formed O1–H3; activation energy 2.26 ± 0.03 eV

NN=C=C1CNC(=O)[C:2]1([CH3:1])[F:3] → NN=C=C1CNC(=O)[C:2]1=[CH2:1].[FH:3] (loss of hydrogen fluoride): broken C1–H4, C2–F3; formed F3–H4; activation energy 2.34 ± 0.03 eV

C[C:1]1([F:2])C(=O)[NH:3]CC1=C=NN → C[C:1]1=C(C#[N+]N)C[N:3]=C1[O-].[FH:2] (loss of hydrogen fluoride): broken C1–F2, N3–H4; formed F2–H4; activation energy 2.70 ± 0.03 eV

CC1(F)C(=O)[NH:1][CH2:2][C:3]1=C=NN → CC(F)(C(=O)[N:1]=[CH2:2])[CH:3]=C=NN (rearrangement): broken N1–H4, C2–C3; formed C3–H4; activation energy 3.68 ± 0.04 eV

CC1(F)C(=C=NN)[CH2:3][NH:2][C:1]1=O → CC(F)(C(=C=NN)[CH:3]=[NH:2])[CH:1]=O (rearrangement): broken C1–N2, C3–H4; formed C1–H4; activation energy 4.01 ± 0.03 eV

CC1(F)C(=O)[NH:1]C[C:2]1=[C:3]=NN → C[C@@]1(F)C(=O)[N:1]2C[C@:2]12/[CH:3]=N\N (rearrangement): broken N1–H4; formed N1–C2, C3–H4; activation energy 4.45 ± 0.09 eV

CC[O:1]N1CCC[BH:2]1 → CC[O+:1]1N2CCC[BH-:2]21 (ring closure (ring of 3)): formed O1–B2; activation energy 0.98 ± 0.02 eV

B1CCCN1[O:3][CH2:2][CH3:1] → B1CCCN1[OH:3].[CH2:1]=[CH2:2] (loss of ethylene): broken C1–H4, C2–O3; formed O3–H4; activation energy 2.86 ± 0.03 eV

CCON1[BH:1]CC[CH2:2]1 → CCO[N+]1=[CH:2]CC[BH2-:1]1 (hydrogen shift): broken C2–H3; formed B1–H3; activation energy 2.92 ± 0.02 eV

C[C@:1]1([NH2:2])[C@@H](CF)[O:3]1 → C[C:1](C(CF)[OH:3])=[NH:2] (rearrangement): broken C1–O3, N2–H4; formed O3–H4; activation energy 1.32 ± 0.02 eV

C[C@@:1]1(N)[O:2][C@@H:3]1CF → C[CH:1](N)[C:3](CF)=[O:2] (rearrangement): broken C1–O2, C3–H4; formed C1–H4; activation energy 1.47 ± 0.02 eV

N[C@@:2]1([CH3:1])[C@@H](CF)[O:3]1 → N[C:2](C(CF)[OH:3])=[CH2:1] (rearrangement): broken C1–H4, C2–O3; formed O3–H4; activation energy 1.68 ± 0.02 eV

C[C@@]1(N)[O:1][C@@H:2]1[CH2:3]F → CC(N)([OH:1])/[CH:2]=[CH:3]/F (rearrangement): broken O1–C2, C3–H4; formed O1–H4; activation energy 2.83 ± 0.02 eV

C[C@@]1(N)O[C@@H:1]1[CH2:2][F:3] → CC1(N)O[C:1]1=[CH2:2].[FH:3] (loss of hydrogen fluoride): broken C1–H4, C2–F3; formed F3–H4; activation energy 3.21 ± 0.02 eV

C[C:1](C[PH2:3])=[C:2]=O → C[C:1]1([CH:2]=O)C[PH:3]1 (rearrangement): broken P3–H4; formed C1–P3, C2–H4; activation energy 1.56 ± 0.02 eV

CC(=[C:1]=O)[CH2:2][PH2:3] → CC([C:1](=O)[PH2:3])=[CH2:2] ([1,3] shift of a group): broken C2–P3; formed C1–P3; activation energy 1.63 ± 0.02 eV

C[C:1](C[PH2:3])=[C:2]=O → C[CH:1]1C[PH:3][C:2]1=O (rearrangement): broken P3–H4; formed C1–H4, C2–P3; activation energy 2.14 ± 0.02 eV

C[C:1](=C=[O:2])[CH2:3][PH2:4] → C[C:1]#C[OH:2].[CH2:3]=[PH:4] (fragmentation): broken C1–C3, P4–H5; formed O2–H5; activation energy 2.68 ± 0.02 eV

C=CCCN([C:1]#[NH+])[BH2-:3][CH3:2] → C=CCCN([C:1](=N)[CH3:2])[BH2:3] ([1,3] shift of a group): broken C2–B3; formed C1–C2; activation energy 1.31 ± 0.03 eV

C=CC[CH2:1][N:2](C#[NH+])[BH2-:3]C → C=CC[CH3:1].C[BH:3][N:2]=C=N (fragmentation): broken C1–N2, B3–H4; formed C1–H4; activation energy 2.91 ± 0.03 eV

CC(O[N:1]([CH3:2])[Br:3])C1=CCCC1 → CC(O[N:1]=[CH2:2])C1=CCCC1.[BrH:3] (loss of hydrogen bromide): broken N1–Br3, C2–H4; formed Br3–H4; activation energy 1.43 ± 0.09 eV

CN(Br)[O:3][CH:2](C1=CCCC1)[CH3:1] → C1=C([CH:2]=[CH2:1])CCC1.CN(Br)[OH:3] (fragmentation): broken C1–H4, C2–O3; formed O3–H4; activation energy 3.11 ± 0.03 eV

C=C1C=CC[C@H:3]2C(=[NH2+:4])O[BH2-:1][C@@H:2]12 → C=C1C=CC[C:3](C(O[BH2:1])=[NH:4])=[CH:2]1.[H:5][H:6] (loss of hydrogen): broken B1–C2, C3–H5, N4–H6; formed H5–H6; activation energy 3.36 ± 0.03 eV

C=C1C=CC[C@@H:3]2[C@H:2]1[BH2-:1]O[C:4]2=[NH2+:5] → C=C1C=CC[CH:3]=[CH:2]1.O([BH2:1])[CH:4]=[NH:5] (fragmentation): broken B1–C2, C3–C4, N5–H6; formed C4–H6; activation energy 4.11 ± 0.03 eV

C[C@@H](CN)C1=[N:1][C@@H:2]([OH:3])CO1 → CC(CN)C(OC[CH:2]=[O:3])=[NH:1] (rearrangement): broken N1–C2, O3–H4; formed N1–H4; activation energy 2.15 ± 0.03 eV

C[C@@H](CN)C1=N[C@@H:1]([OH:2])[CH2:3]O1 → CC(CN)c1n[cH:1][cH:3]o1.[OH2:2] (loss of water): broken C1–O2, C3–H4; formed O2–H4; activation energy 2.84 ± 0.03 eV

C[C@@H](CN)C1=N[C@@H:1](O)[CH2:2][O:3]1 → CC(CN)C(/N=[C:1](/O)[CH3:2])=[O:3] (rearrangement): broken C1–H4, C2–O3; formed C2–H4; activation energy 2.85 ± 0.03 eV

C[C@@H:1](CN)C1=[N:2][C@@H](O)CO1 → C/[C:1](CN)=C1\OCC(O)[NH:2]1 ([1,3] hydrogen shift): broken C1–H3; formed N2–H3; activation energy 3.43 ± 0.03 eV

C[C@H](CN)C1=N[C@H:1]([OH:2])[CH2:3]O1 → CC(CN)/C(=N/[CH:1]=[O:2])O[CH3:3] (rearrangement): broken C1–C3, O2–H4; formed C3–H4; activation energy 3.61 ± 0.03 eV

C(#[CH:1])[C@@H:2]1O[C@@H:3]1[OH:4] → C(=[CH2:1])=[CH:2]O[CH:3]=[O:4] (rearrangement): broken C2–C3, O4–H5; formed C1–H5; activation energy 1.57 ± 0.01 eV

C#C[C@H]1[O:1][C@H:2]1[OH:3] → C#CC([OH:1])[CH:2]=[O:3] (rearrangement): broken O1–C2, O3–H4; formed O1–H4; activation energy 1.86 ± 0.01 eV

C#C[C@H:1]1[O:2][C@H:3]1O → C#C[C:1](=[O:2])[CH2:3]O (rearrangement): broken C1–H4, O2–C3; formed C3–H4; activation energy 2.26 ± 0.01 eV

O[C@H]1[C@@H:2](C#[CH:1])[O:3]1 → OC1[CH:2]=C=[CH:1][O:3]1 ([1,3] shift of a group): broken C2–O3; formed C1–O3; activation energy 2.79 ± 0.01 eV

C(#[CH:1])[C@H:2]1[O:3][C@H:4]1[OH:5] → C(=[CH:1][OH:5])=[CH:2][CH:4]=[O:3] (rearrangement): broken C2–O3, C4–O5; formed C1–O5; activation energy 3.07 ± 0.01 eV

CC1=C([S-])S[NH2+:2]C1=[O:1] → Cc1c([OH:1])[nH:2]sc1=S ([1,3] hydrogen shift): broken N2–H3; formed O1–H3; activation energy 1.51 ± 0.02 eV

C[C:1]1=C([S-])S[NH2+:2]C1=O → C[CH:1]1C(=O)[NH:2]SC1=S (hydrogen shift): broken N2–H3; formed C1–H3; activation energy 1.99 ± 0.02 eV

O=[C:2]1C([CH3:1])=C([S-:3])S[NH2+:4]1 → O=[C:2]1/C(=C(\S[NH2:4])[SH:3])[CH2:1]1 (rearrangement): broken C1–H5, C2–N4; formed C1–C2, S3–H5; activation energy 2.67 ± 0.03 eV

O=[C:2]1C([CH3:1])=C([S-:3])S[NH2+:4]1 → O=[CH:2]C1=C(S[NH2:4])[S:3][CH2:1]1 (rearrangement): broken C1–H5, C2–N4; formed C1–S3, C2–H5; activation energy 3.09 ± 0.02 eV

C[C:3](N1NO1)=[O:4].P1SSC(=[CH2:1])[CH2:2]1 → C[C:3](N1NO1)([CH2:1]C1=[CH:2]PSS1)[OH:4] (addition): broken C2–H5; formed C1–C3, H5–O4; activation energy 1.41 ± 0.04 eV

C=C1C[PH:1]SS1.C[C:2](N1NO1)=[O:3] → C=C1C[P:1]([O:3][CH:2](C)N2NO2)SS1 (addition): broken P1–H4; formed P1–O3, H4–C2; activation energy 1.67 ± 0.04 eV